Lowest calculated barriers found (electronic energies, gas phase; relative to separate molecules; products apart, ions in contact; closed-shell steps only)

CCC/C(Br)=C(\N)O
- CCCC(Br)=C=O.N: activation energy 182 ± 2 kJ/mol   reaction energy 92 ± 2 kJ/mol  (loss of ammonia)
- CCCC(Br)C(N)=O: activation energy 204 ± 2 kJ/mol   reaction energy -89 ± 2 kJ/mol  ([1,3] hydrogen shift)
- CCCC(Br)C(=N)O: activation energy 262 ± 2 kJ/mol   reaction energy -38 ± 2 kJ/mol  ([1,3] hydrogen shift)
- C=C.C=C(Br)C(N)O: activation energy 274 ± 2 kJ/mol   reaction energy 144 ± 2 kJ/mol  (loss of ethylene)
- CCCC(Br)=C=N.O: activation energy 281 ± 2 kJ/mol   reaction energy 118 ± 2 kJ/mol  (loss of water)
- C=C(Br)C(=N)O.CC: activation energy 295 ± 2 kJ/mol   reaction energy 61 ± 2 kJ/mol  (loss of ethane)


C#CC(=N)SC.FCC1(Br)CO1
- CSC(N)=C=C[C@H]1O[C@@]1(Br)CF: activation energy 284 ± 4 kJ/mol   reaction energy -90 ± 4 kJ/mol  (addition)
- CSC(N)=C=C[C@H]1O[C@]1(Br)CF: activation energy 292 ± 4 kJ/mol   reaction energy -98 ± 4 kJ/mol  (addition)


CN1COC=CC1(C)S
- C[NH+]1COC=CC1(C)[S-]: activation energy 122 ± 3 kJ/mol   reaction energy 79 ± 3 kJ/mol  ([1,3] hydrogen shift)
- C/C(S)=C\C=O.C=NC: activation energy 149 ± 3 kJ/mol   reaction energy 85 ± 3 kJ/mol  (retro-[4+2] cycloaddition)
- C=C1C=COCN1C.S: activation energy 153 ± 3 kJ/mol   reaction energy 62 ± 3 kJ/mol  (loss of hydrogen sulfide)
- CN1CO[C@H]2C[C@]1(C)S2: activation energy 189 ± 3 kJ/mol   reaction energy 18 ± 3 kJ/mol
- C=COCN(C)C(C)=S: activation energy 225 ± 3 kJ/mol   reaction energy 11 ± 3 kJ/mol
- CN1COC[C@H]2S[C@]21C: activation energy 256 ± 3 kJ/mol   reaction energy -3 ± 3 kJ/mol


C=NC(F)(C#N)C(C)=O
- CC1(F)OCN=C1C#N: activation energy 132 ± 3 kJ/mol   reaction energy -69 ± 3 kJ/mol
- C#N.C/C(O)=C(/F)C#N: activation energy 222 ± 3 kJ/mol   reaction energy 25 ± 3 kJ/mol  (loss of hydrogen cyanide)
- C=NC(F)=C=NC(C)=O: activation energy 259 ± 3 kJ/mol   reaction energy 94 ± 3 kJ/mol  ([1,3] shift of a group)
- C=C=O.C=NC(F)=C=N: activation energy 290 ± 3 kJ/mol   reaction energy 216 ± 3 kJ/mol  (loss of ketene)
- C=NC(F)(C#N)C(=C)O: activation energy 306 ± 3 kJ/mol   reaction energy 39 ± 3 kJ/mol  ([1,3] hydrogen shift)


NC(CF)SNS
- NC(CF)[SH+]N[S-]: activation energy 185 ± 2 kJ/mol   reaction energy 164 ± 2 kJ/mol  ([1,3] hydrogen shift)
- NC(F)CSNS: activation energy 202 ± 2 kJ/mol   reaction energy -43 ± 2 kJ/mol
- NC(CF)[NH+]([S-])S: activation energy 204 ± 2 kJ/mol   reaction energy 64 ± 2 kJ/mol  ([1,2] shift of a group)
- N=CCF.SNS: activation energy 207 ± 2 kJ/mol   reaction energy 101 ± 2 kJ/mol
- N=[SH+].NC([S-])CF: activation energy 223 ± 9 kJ/mol   reaction energy 219 ± 9 kJ/mol  (dissociation)
- C=C(N)SNS.F: activation energy 276 ± 2 kJ/mol   reaction energy 30 ± 2 kJ/mol  (loss of hydrogen fluoride)


C=C=C(O)C(C)CO
- C=C/C(O)=C\C.C=O: activation energy 155 ± 1 kJ/mol   reaction energy 19 ± 1 kJ/mol  (loss of formaldehyde)
- C=C[C@]1(O)OC[C@@H]1C: activation energy 217 ± 9 kJ/mol   reaction energy -44 ± 1 kJ/mol
- C=CCO.CC#CO: activation energy 256 ± 1 kJ/mol   reaction energy 149 ± 1 kJ/mol
- C=C=C(O)C(=C)C.O: activation energy 306 ± 1 kJ/mol   reaction energy 37 ± 1 kJ/mol  (loss of water)
- CC1COCC=C1O: activation energy 345 ± 1 kJ/mol   reaction energy -107 ± 1 kJ/mol
- C=C=C=O.CCCO: activation energy 405 ± 1 kJ/mol   reaction energy 92 ± 2 kJ/mol


C[C@H](Cl)CN[C@@](C)(S)Cl
- C/C(S)=N/CC(C)Cl.Cl: activation energy 71 ± 3 kJ/mol   reaction energy 38 ± 3 kJ/mol  (loss of hydrogen chloride)
- CC(=S)NCC(C)Cl.Cl: activation energy 76 ± 3 kJ/mol   reaction energy -11 ± 3 kJ/mol  (loss of hydrogen chloride)
- C/C(S)=[NH+]/CC(C)Cl.[Cl-]: activation energy 80 ± 3 kJ/mol   reaction energy -1 ± 3 kJ/mol  (dissociation)
- C/C(Cl)=N/CC(C)Cl.S: activation energy 182 ± 3 kJ/mol   reaction energy 44 ± 3 kJ/mol  (loss of hydrogen sulfide)
- C/C=C/NC(C)(S)Cl.Cl: activation energy 279 ± 3 kJ/mol   reaction energy 78 ± 3 kJ/mol  (loss of hydrogen chloride)


CNC(CCF)SC
- C=CC(NC)SC.F: activation energy 266 ± 2 kJ/mol   reaction energy 59 ± 2 kJ/mol  (loss of hydrogen fluoride)
- CNC(CF)CSC: activation energy 376 ± 2 kJ/mol   reaction energy 7 ± 2 kJ/mol
- C/N=C/SC.CCF: activation energy 447 ± 2 kJ/mol   reaction energy 51 ± 2 kJ/mol